Calculated start, saddle point and product (gas phase, electronic energies; ±0.8 kcal/mol)

NCCCCCOS(=O)(=O)O → NCCCCC[OH+]S(=O)(=O)[O-] ([1,3] hydrogen shift)

Start (Å)
C -1.29 -0.04 -0.34
C -0.64 -0.96 0.66
C 0.86 -1.12 0.40
C 1.65 0.18 0.54
O -2.73 -0.14 -0.13
S -3.60 0.77 -1.06
O -3.51 2.11 -0.64
O -3.36 0.40 -2.41
O -5.00 0.24 -0.62
C 3.15 -0.05 0.38
N 3.87 1.20 0.55
H -1.00 1.00 -0.21
H -1.08 -0.35 -1.37
H -1.13 -1.93 0.60
H -0.80 -0.57 1.67
H 1.25 -1.85 1.10
H 1.01 -1.53 -0.60
H 1.47 0.63 1.52
H 1.33 0.90 -0.21
H -5.21 -0.55 -1.12
H 3.33 -0.54 -0.58
H 3.49 -0.74 1.16
H 4.87 1.05 0.48
H 3.63 1.84 -0.20

Saddle point (Å), 36.2 kcal/mol above the start
C -1.35 0.19 -0.41
C -0.80 -0.81 0.58
C 0.65 -1.17 0.28
C 1.63 -0.04 0.56
O -2.70 0.53 -0.02
S -3.77 1.31 -1.21
O -4.18 2.54 -0.65
O -3.08 1.28 -2.45
O -4.66 0.13 -0.94
C 3.07 -0.47 0.36
N 3.97 0.63 0.70
H -0.79 1.13 -0.41
H -1.36 -0.21 -1.43
H -1.43 -1.70 0.54
H -0.89 -0.40 1.59
H 0.92 -2.03 0.90
H 0.74 -1.50 -0.75
H 1.51 0.31 1.59
H 1.43 0.82 -0.09
H -3.65 -0.20 -0.21
H 3.20 -0.84 -0.66
H 3.30 -1.30 1.04
H 4.94 0.34 0.62
H 3.85 1.40 0.04

Product (Å), +13.5 kcal/mol from the start
C -1.40 -0.08 -0.35
C -0.75 -1.03 0.63
C 0.74 -1.21 0.36
C 1.55 0.07 0.55
O -2.82 0.01 -0.10
S -3.82 1.31 -1.37
O -3.39 2.49 -0.72
O -3.15 0.91 -2.56
O -5.10 0.77 -1.09
C 3.04 -0.18 0.41
N 3.78 1.06 0.63
H -1.04 0.94 -0.24
H -1.24 -0.40 -1.38
H -1.25 -2.01 0.56
H -0.92 -0.67 1.64
H 1.12 -1.97 1.05
H 0.88 -1.60 -0.65
H 1.35 0.50 1.53
H 1.25 0.82 -0.19
H -3.24 -0.85 -0.23
H 3.24 -0.64 -0.56
H 3.35 -0.89 1.18
H 4.77 0.89 0.61
H 3.59 1.72 -0.11

Changing bonds at start, saddle and product (Å; atoms numbered as listed): O9–H20 0.97, 1.28, 2.61; O5–H20 2.71, 1.21, 0.96